Computed barriers for different R in [R]CC(=O)C(C)=O ([1,3] hydrogen shift) (gas phase, no zero-point energy; closed-shell steps only; lowest routes found)

R = carboxymethyl: CC(=O)C(=O)CCC(=O)O → CC(=O)/C(O)=C/CC(=O)O

barrier, reaction energy (eV)
formyl: 2.74 ± 0.01, -0.21 ± 0.01
silyl: 2.79 ± 0.02, 0.10 ± 0.02
acetyl: 2.83 ± 0.02, -0.18 ± 0.02
dimethylphosphino: 2.92 ± 0.03, 0.10 ± 0.03
dihydroxyboryl: 2.95 ± 0.03, -0.01 ± 0.03
cyano: 2.97 ± 0.02, -0.06 ± 0.02
vinyl: 3.02 ± 0.01, 0.10 ± 0.01
propynyl: 3.07 ± 0.02, -0.12 ± 0.02
oxiranyl: 3.09 ± 0.02, 0.00 ± 0.02
difluoromethyl: 3.11 ± 0.03, 0.10 ± 0.03
2-furyl: 3.11 ± 0.02, -0.21 ± 0.02
mercapto: 3.12 ± 0.02, -0.01 ± 0.02
2-thienyl: 3.16 ± 0.03, -0.18 ± 0.03
carboxymethyl: 3.22 ± 0.02, 0.25 ± 0.02
isopropenyl: 3.24 ± 0.02, -0.09 ± 0.02
4-fluorophenyl: 3.24 ± 0.04, -0.11 ± 0.04
2-hydroxyethyl: 3.29 ± 0.02, 0.13 ± 0.02